[1,5] hydrogen shift: 10 computed examples (gas phase, no zero-point energy; closed-shell steps only)

barrier, reaction energy in eV
- CCN/N=C/C(C)=C(/C)O → CCNN/C=C(/C)C(C)=O: 0.21 ± 0.03, -0.17 ± 0.03
- C/C(N)=N/C(=O)CC=O → CC(=N)/N=C(\O)CC=O: 0.43 ± 0.03, 0.33 ± 0.03
- C#CCC[S-] → [C-]#CCCS: 1.47 ± 0.02, 1.08 ± 0.02
- C=CC(CO)=C(C)C → C=C(C)/C(=C\C)CO: 1.73 ± 0.02, 0.00 ± 0.01
- CC(=C=C=S)C1=CCC1 → C/C(C=C=S)=C1\C=CC1: 3.01 ± 0.03, -0.26 ± 0.03
- C=NC1=CC1F → C/N=C1C=C/1F: 3.18 ± 0.02, 0.36 ± 0.02
- C=C(C#CC)/C=C/C → C=C/C=C(\C)C#CC: 3.22 ± 0.01, 0.00 ± 0.01
- O=NC1=C(Cl)CS1 → O/N=C1/SC=C1Cl: 3.26 ± 0.09, -0.41 ± 0.09
- N#Cc1ccc(C[S-])cc1 → N#Cc1[c-]cc(CS)cc1: 3.81 ± 0.03, 1.80 ± 0.03
- CN1CCC=CC1=O → CN1CC=CC=C1O: 4.50 ± 0.02, 0.96 ± 0.02